Hydrogen shift, calculated (electronic energies, gas phase; closed-shell steps only)

reaction energy in kJ/mol
CCN1C=CCC(C(C)O)=N1>>CC[NH+]1C=CC=C(C(C)O)[N-]1  124 ± 3
[O-]Cc1ccncc1>>[O-]/C=C1/C=CN=CC1  -10 ± 2
[O-]CCc1ccccc1>>OCCc1c[c-]ccc1  94 ± 2
CC1=NOCC1CN>>CC1=C(CN)C[OH+][N-]1  245 ± 2
CC[C@]1(OC)NCP[C@H]1C>>CCC1(OC)[NH2+]CP[C-]1C  224 ± 3
CN1NC=NCC1F>>C[NH+]1NC=N[CH-]C1F  257 ± 2